Calculated relative energies of isomers, kJ/mol (gas phase, no zero-point energy; best shapes found; ±3 kJ/mol)

isomer,energy
C=C([SiH3])/N=C/N1CPC1=O,0
C=C([SiH3])/N=C/NCP=C=O,33
C/C([SiH3])=N\[C@H]1[C@@H]2PC(=O)N12,127

isomer,energy
CCC(C)(F)C/C(C)=N/C,0
C/N=C(\C)CC(C)(C)CF,20
C=C(CC(C)(C)CF)NC,24
CN/C(C)=C\C(C)(C)CF,42

isomer,energy
O=C(O)/N=C/CCCO,0
O=C(O)N(O)C1CCC1,148
OC1(O)ON1C1CCC1,261

isomer,energy
O=C(O)Nc1ccco1,0
O=C(O)/N=C1/CC=CO1,52
OC(O)=Nc1ccco1,56
C=C=CC(=O)NC(=O)O,79